Calculated reaction energies (gas phase, electronic energies; products apart; ±0.6 kcal/mol)

C[C@@]1(O)N[C@@H](C=O)O1

| product | reaction energy (kcal/mol) |
|---|---|
| CC(=O)NC(O)C=O | -28.6 |
| CC(=N)O.O=CC=O | 2.4 |
| CC(=O)O.N=CC=O | -10.3 |